[4+2] cycloaddition, calculated reaction energy (gas phase, electronic energies; relative to separate molecules; machine-learned potential, ±4 kJ/mol)

(reaction energy; kJ/mol)
- C#C/N=N/CC.C=C1C=C2SC12 → CCN1C[C@]2(C=C=N1)C=C1S[C@H]12: -89
- CC#CC(C)=N.O=C(Br)P1CN1 → CC1=C=C(C)OC(Br)(P2CN2)N1: 26
- C=C(C)/C=C\Cl.O/C=N/[SiH3] → CC1=C[C@H](Cl)N([SiH3])[C@@H](O)C1: -129
- CC1=CC=CC1.COC#CBr → COC1=C(Br)[C@]2(C)C=C[C@H]1C2: -207
- CC#CC(C)=S.CCN(O)C=N → CCN(O)C1NSC(C)=C=C1C: 8
- C=CC=C=NN.NC(N)C(=O)S → N/N=C1\C=CCC(S)(C(N)N)O1: -159
- CC1=CC=CC1.COC#CBr → COC1=C(Br)[C@H]2C=C[C@]1(C)C2: -207
- C/C(=C\S)CS.C=C=C/C=C/N → C=C1C=C[C@H](N)[C@](C)(CS)[C@H]1S: -218
- CC1(C)N=C1O.O=C1C(F)=C1Cl → CC1(C)N2[C@]3(Cl)C(F)=C3O[C@@]21O: 48